[R]C1C=CCC1 with ozone (addition): computed barriers against R (electronic energies, gas phase; relative to separate molecules; lowest routes found)

R = trimethylsilyl: C[Si](C)(C)C1C=CCC1.O=[O+][O-] → C[Si](C)(C)C1C=C(OOO)CC1

barrier, eV
C[Si](C)(C)C1C=CCC1.O=[O+][O-] → C[Si](C)(C)C1C=C(OOO)CC1: 1.45 ± 0.09
O=C(O)CC1C=CCC1.O=[O+][O-] → O=C(O)CC1C=C(OOO)CC1: 1.45 ± 0.09
C1=CC(c2ccco2)CC1.O=[O+][O-] → OOOC1=CC(c2ccco2)CC1: 1.47 ± 0.09
CSC1C=CCC1.O=[O+][O-] → CSC1C=C(OOO)CC1: 1.48 ± 0.09
FC(F)(F)OC1C=CCC1.O=[O+][O-] → OOOC1=CC(OC(F)(F)F)CC1: 1.51 ± 0.10
O=C(O)C1C=CCC1.O=[O+][O-] → O=C(O)C1C=C(OOO)CC1: 1.55 ± 0.09